Computed reactions, easiest found (gas phase, no zero-point energy; products apart; closed-shell steps only; ±0.8 kcal/mol)

CC#C/C(=C(/F)Cl)C(C)CC
  C=CCC.CC=C=C=C(F)Cl   barrier 70 kcal/mol   ΔE = +42 kcal/mol
  C=CCC.CC#C/C=C(/F)Cl   barrier 106 kcal/mol   ΔE = +28 kcal/mol